Computed reactions, easiest found (electronic energies, gas phase; relative to separate molecules; from a machine-learned potential)

C=CBr.C=CN(C)C
* C=C(Br)C(C)N(C)C, energy change -22.4 ± 0.6 kcal/mol, Ea = 51.3 ± 0.6 kcal/mol
* C/N=C\CCC(C)Br, energy change -35.2 ± 0.6 kcal/mol, Ea = 69.5 ± 2.1 kcal/mol